Calculated barriers (gas phase, electronic energies; closed-shell steps only; from a machine-learned potential)

C=C(OC)C(C)(CCC)OC

| product | barrier (kcal/mol) |
|---|---|
| C#CC(C)(CCC)OC.CO | 79.5 ± 0.5 |

CCC(C#CCl)OC

| product | barrier (kcal/mol) |
|---|---|
| C=O.CCC=C=CCl | 46.1 ± 0.6 |
| C=C.COC=C=CCl | 58.1 ± 0.6 |
| CCC=C=C(Cl)OC | 60.2 ± 0.6 |
| COC1=CC(Cl)CC1 | 68.9 ± 2.1 |

C/C(NN)=C(/N)O

| product | barrier (kcal/mol) |
|---|---|
| CC(=N)C(=N)O.N | 31.8 ± 0.5 |
| C/C(NN)=C(/[NH3+])[O-] | 39.1 ± 0.5 |
| CC(=C=O)NN.N | 44.8 ± 0.5 |
| CC(=C=N)NN.O | 67.2 ± 0.5 |

C#CCC(C)(Cl)C(=C)CON

| product | barrier (kcal/mol) |
|---|---|
| C#CCC(C)(Cl)C(=C)C.N=O | 45.6 ± 0.8 |
| C=C(Cl)C(=C)CON.C=C=C | 67.3 ± 0.8 |

COP(S)C(C)CCCSC

| product | barrier (kcal/mol) |
|---|---|
| CO.CSCCCC(C)P=S | 33.8 ± 0.8 |

N/C=C(\O)OC(=S)Cl

| product | barrier (kcal/mol) |
|---|---|
| NC=C=O.O=C(S)Cl | 24.9 ± 0.6 |
| N[C@@H]1C(=O)O[C@@]1(S)Cl | 33.7 ± 0.6 |
| Cl.NC=C=O.O=C=S | 34.5 ± 0.6 |
| NC(C(=O)O)C(=S)Cl | 40.4 ± 0.6 |